Isomers, calculated energies in kcal/mol (gas phase, electronic energies; best shapes found)

N/C=C/CNC=O  0.0
N=CC(C=O)CN  14.8 ± 0.5
N=C[C@@H]1CN[C@@H]1O  24.4 ± 0.5
C=[NH+]C(O)/C=C/[NH-]  69.5 ± 2.1

CC(C)[C@@]1(F)CC[C@@H](N)C1  0.0
CC(N)C/C=C(\F)C(C)C  15.9 ± 0.7
CC(C)[C@@H](F)[C@@H]1C[C@H](C)N1  24.6 ± 0.7

CN1C(=O)[C@@H]2C[C@@H]([C@H]2F)P1O  0.0
CN(P=O)C(=O)[C@@H]1CC[C@H]1F  3.3 ± 0.8
CN1C(O)=C2C[C@@H]([C@H]2F)P1O  57.1 ± 0.8

CC(N)C(=N)C(C)(O)O  0.0
CC(=O)[C@@H](NO)[C@H](C)N  36.9 ± 0.6
C/C(O)=C(\NO)C(C)N  42.8 ± 0.6
C[C@@H](N)[C@]1([C@@H](C)O)NO1  49.6 ± 0.6